Lowest calculated barriers found (gas phase, no zero-point energy; products apart; closed-shell steps only)

# N/C=C(\Cl)N=C=O

| product | reaction energy (kcal/mol) | barrier (kcal/mol) | kind |
|---|---|---|---|
| NC=C=NC(=O)Cl | 27.5 ± 0.5 | 50.9 ± 0.5 | [1,3] shift of a group |
| N[C]C(Cl)N=C=O | 33.7 ± 0.5 | 63.6 ± 0.5 | [1,2] hydrogen shift |
| N#CO.NC#CCl | 68.8 ± 0.5 | 91.0 ± 0.5 |  |

# CCC(O)C#CN

| product | reaction energy (kcal/mol) | barrier (kcal/mol) | kind |
|---|---|---|---|
| C=C.NC=C=CO | 23.2 ± 0.5 | 56.5 ± 0.5 | loss of ethylene |
| CCC=C=C=N.O | 12.9 ± 0.5 | 59.8 ± 0.5 | loss of water |
| C#CN.CCC=O | 14.8 ± 0.5 | 68.3 ± 0.5 |  |
| C/C=C/C#CN.O | 9.1 ± 0.5 | 68.7 ± 0.5 | loss of water |
| CC/C=C(/O)[C]N | 7.6 ± 0.5 | 73.7 ± 0.5 | [1,2] shift of a group |
| CCC(O)C=C=N | -13.0 ± 0.5 | 74.6 ± 0.5 |  |
| CCC1O/C1=C/N | 5.3 ± 0.5 | 78.8 ± 0.5 |  |
| CC.NC#CC=O | 12.0 ± 0.5 | 91.7 ± 0.5 | loss of ethane |

# CC[C@@]1(OC)C[C@H]1N

| product | reaction energy (kcal/mol) | barrier (kcal/mol) | kind |
|---|---|---|---|
| CCC(C)(C=N)OC | -12.3 ± 0.6 | 64.7 ± 2.1 |  |
| C/C=C1\CC1N.CO | 27.9 ± 0.6 | 79.4 ± 0.6 | loss of methanol |
| CCC(CC=N)OC | -10.8 ± 0.6 | 87.9 ± 0.6 |  |

# N#CCC1=[O+]C=CC1CO

| product | reaction energy (kcal/mol) | barrier (kcal/mol) | kind |
|---|---|---|---|
| N#C/C=C1\OC=CC1C[OH2+] | 17.9 ± 0.7 | 23.1 ± 0.7 | [1,5] hydrogen shift |
| N#CC[C@@]12OC[C@@H]1CC=[O+]2 | 5.2 ± 0.7 | 42.7 ± 0.7 |  |

# C/C=C(\F)OC(C)=O

| product | reaction energy (kcal/mol) | barrier (kcal/mol) | kind |
|---|---|---|---|
| CC(=O)F.CC=C=O | 10.4 ± 0.6 | 50.5 ± 0.6 |  |
| C=C=O.CCC(=O)F | 8.9 ± 0.6 | 51.4 ± 0.6 | loss of ketene |
| CC#CF.CC(=O)O | 43.3 ± 0.6 | 67.7 ± 0.6 | loss of acetic acid |
| C=C(O)O/C(F)=C/C | 24.8 ± 0.6 | 76.1 ± 0.6 | [1,3] hydrogen shift |

# CC(=C=NO)C(C)(C)CN

| product | reaction energy (kcal/mol) | barrier (kcal/mol) | kind |
|---|---|---|---|
| CC(O)(C#N)C(C)(C)CN | -61.8 ± 0.7 | 25.2 ± 2.1 | [1,3] shift of a group |
| C/C(=C\N=O)C(C)(C)CN | -2.0 ± 0.7 | 60.3 ± 0.7 | [1,3] hydrogen shift |

# O=C1COP(F)N1O

| product | reaction energy (kcal/mol) | barrier (kcal/mol) | kind |
|---|---|---|---|
| N#P(F)OCC(=O)O | 16.6 ± 0.6 | 59.2 ± 0.6 |  |
| O/N=C1/COP(F)O1 | -0.4 ± 0.6 | 69.6 ± 0.6 | [1,3] shift of a group |
| OC1=COP(F)N1O | 27.0 ± 0.6 | 81.3 ± 0.6 | [1,3] hydrogen shift |
| FP1CO1.O=C=NO | 61.0 ± 0.6 | 84.1 ± 0.6 |  |
| [O-]C1=COP(F)[NH+]1O | 44.0 ± 0.6 | 90.2 ± 0.6 | hydrogen shift |

# C=[N+](CC(C)=O)[B-](F)(F)F

| product | reaction energy (kcal/mol) | barrier (kcal/mol) | kind |
|---|---|---|---|
| CC1=CN(B(F)F)CO1.F | 36.4 ± 0.7 | 53.8 ± 0.7 | loss of hydrogen fluoride |
| C=[N+](/C=C(\C)O)[B-](F)(F)F | 11.6 ± 0.7 | 65.6 ± 0.7 | [1,3] hydrogen shift |
| C=[N+](/C=C(\C)[O-])B(F)F.F | 71.0 ± 0.7 | 66.7 ± 0.7 | loss of hydrogen fluoride |
| C=C(O)C[N+](=C)[B-](F)(F)F | 9.6 ± 0.7 | 72.4 ± 0.7 | [1,3] hydrogen shift |
| C=C1C[NH+]([B-](F)(F)F)CO1 | 3.5 ± 0.7 | 80.0 ± 0.7 |  |

# NC(O)OC1=CC[SiH2]OC1

| product | reaction energy (kcal/mol) | barrier (kcal/mol) | kind |
|---|---|---|---|
| NC=O.O=C1CC[SiH2]OC1 | -11.1 ± 0.7 | 23.9 ± 0.7 |  |
| N=CO.O=C1CC[SiH2]OC1 | -0.3 ± 0.7 | 36.9 ± 0.7 |  |
| N.O=COC1=CC[SiH2]OC1 | 1.3 ± 0.7 | 39.9 ± 0.7 | loss of ammonia |
| N=COC1=CC[SiH2]OC1.O | 11.3 ± 0.7 | 53.1 ± 0.7 | loss of water |
| N[C@@H]1O[C@H]2CO[SiH2]C[C@@H]2O1 | -8.4 ± 0.7 | 73.2 ± 0.8 |  |
| NC(O)OC1=C[CH-][SiH2][OH+]C1 | 69.9 ± 0.7 | 74.1 ± 0.7 | hydrogen shift |

# COC1(C#N)CCCOC1=O

| product | reaction energy (kcal/mol) | barrier (kcal/mol) | kind |
|---|---|---|---|
| C=O.N#CC1=C(O)OCCC1 | 14.9 ± 0.8 | 57.8 ± 0.8 | loss of formaldehyde |
| C=O.N=C=C1CCCOC1=O | 26.2 ± 0.8 | 59.3 ± 0.8 | loss of formaldehyde |
| C=CCC(C#N)(OC)C(=O)O | 5.7 ± 0.8 | 65.6 ± 0.8 |  |
| COC(C#N)(C=O)CCC=O | 17.7 ± 0.8 | 75.0 ± 0.8 |  |
| C=CCOC(=O)C(=C=N)OC | 39.3 ± 0.8 | 85.1 ± 0.8 |  |
| CO[C@@]12CC[C@@H](OC1=O)C2=N | 1.5 ± 0.8 | 93.0 ± 0.8 |  |

# C/C=N/O/C(Cl)=C(/N)CF

| product | reaction energy (kcal/mol) | barrier (kcal/mol) | kind |
|---|---|---|---|
| CC#N.NC(CF)C(=O)Cl | -44.3 ± 0.7 | 10.2 ± 0.7 |  |

# NB1CC(=O)CC=C1O

| product | reaction energy (kcal/mol) | barrier (kcal/mol) | kind |
|---|---|---|---|
| NB1CC(=O)CCC1=O | -0.5 ± 0.6 | 64.7 ± 0.6 | [1,3] hydrogen shift |
| NB1C[C@@]2(O)C[C@H]2C1=O | 23.7 ± 0.6 | 72.1 ± 0.6 |  |
| NB1C#CCC(=O)C1.O | 54.2 ± 0.6 | 81.1 ± 0.6 | loss of water |
| C/C=C(/O)B(N)C=C=O | 17.4 ± 0.6 | 82.1 ± 0.6 |  |
| N=[B-]1CC(=O)CCC1=[OH+] | 56.0 ± 0.6 | 101.9 ± 0.7 | [1,4] hydrogen shift |